Computed reactions, easiest found (gas phase, electronic energies; products in contact; machine-learned potential)

**C=C(C)CC([O-])(CO)OC**
  C=C([CH2-])C.COC(=O)CO   activation energy 28.7 ± 0.4 kcal/mol, ΔE 25.1 ± 0.4 kcal/mol
  [CH2-]/C(C)=C/C(O)(CO)OC   activation energy 46.5 ± 0.4 kcal/mol, ΔE 25.9 ± 0.4 kcal/mol
  [CH-]=C(C)CC(O)(CO)OC   activation energy 70.6 ± 0.4 kcal/mol, ΔE 48.6 ± 0.4 kcal/mol

---

**COC([O-])(CC(=O)O)CC(C)C**
  C=C([O-])O.COC(=O)CC(C)C   activation energy 13.5 ± 0.5 kcal/mol, ΔE 2.8 ± 0.5 kcal/mol
  COC(O)(/C=C(\[O-])O)CC(C)C   activation energy 41.6 ± 0.6 kcal/mol, ΔE -3.8 ± 0.5 kcal/mol
  COC(O)([CH-]C(C)C)CC(=O)O   activation energy 49.2 ± 0.6 kcal/mol, ΔE 37.9 ± 0.6 kcal/mol
  C=CCC(O)(CC(=O)O)OC.[CH3-]   activation energy 75.3 ± 0.6 kcal/mol, ΔE 66.5 ± 0.5 kcal/mol

---

**COC(C)([O-])CCC(C)=O**
  C=C([O-])CCC(C)(O)OC   activation energy 9.5 ± 0.4 kcal/mol, ΔE 2.7 ± 0.4 kcal/mol
  COC(C)(O)C/C=C(/C)[O-]   activation energy 18.2 ± 0.4 kcal/mol, ΔE -4.0 ± 0.4 kcal/mol
  COC(C)(O)[CH-]CC(C)=O   activation energy 47.2 ± 0.4 kcal/mol, ΔE 33.1 ± 0.4 kcal/mol
  [CH2-]C(O)(CCC(C)=O)OC   activation energy 48.5 ± 0.4 kcal/mol, ΔE 36.7 ± 0.4 kcal/mol
  COC1(C)CCC(=O)O1.[CH3-]   activation energy 57.8 ± 2.1 kcal/mol, ΔE 38.6 ± 0.4 kcal/mol

---

**CCCC([O-])(Cc1cccs1)OC**
  CCCC(O)(Cc1[c-]ccs1)OC   activation energy 25.6 ± 0.9 kcal/mol, ΔE 21.4 ± 0.9 kcal/mol
  CCCC(O)([CH-]c1cccs1)OC   activation energy 46.9 ± 0.9 kcal/mol, ΔE 17.3 ± 0.9 kcal/mol
  [CH2-]C(Cc1cccs1)(OC)OCC   activation energy 101.3 ± 0.9 kcal/mol, ΔE 50.4 ± 0.9 kcal/mol
  [CH-]=C1CC(CCC)(OC)OC=CS1   activation energy 110.2 ± 0.9 kcal/mol, ΔE 72.6 ± 0.9 kcal/mol